Computed reactions, easiest found (gas phase, no zero-point energy; reactants and products apart; closed-shell steps only)

Cl/C=C1/C[SiH2]1.[C-]#[N+]/C=C/C
  C/C=[C-]/[N+]#C[C@@H](Cl)[C@H]1C[SiH2]1   ΔE = +0.49 ± 0.03 eV   barrier 1.73 ± 0.03 eV  (addition)


CP1=[O+]OC=1[S-].S=CCN1CC1
  CP1OOC1SS/C=C/N1CC1   ΔE = -0.68 ± 0.04 eV   barrier 1.00 ± 0.04 eV  (addition)


C#C[C@@H]1[C@H](C)CC[C@]1(C)Cl
  C=C=CC(C)(Cl)CCC=C   ΔE = +0.76 ± 0.03 eV   barrier 2.43 ± 0.03 eV
  C#C[C@H]1C(=C)CC[C@H]1C.Cl   ΔE = +0.89 ± 0.03 eV   barrier 2.57 ± 0.03 eV  (loss of hydrogen chloride)
  C[C@@H]1CC[C@](C)(Cl)C12C=C2   ΔE = +0.69 ± 0.03 eV   barrier 3.35 ± 0.09 eV


C=C[C@@](N)(O)[C@@H](O)CC
  C=CC(=O)C(O)CC.N   ΔE = +0.27 ± 0.03 eV   barrier 1.78 ± 0.03 eV  (loss of ammonia)
  C=CC(=N)C(O)CC.O   ΔE = +0.40 ± 0.03 eV   barrier 2.46 ± 0.03 eV  (loss of water)


C#CCSCO.O=C(O)C1OS1
  OCSC=C=CC(O)(O)C1OS1   ΔE = -0.50 ± 0.04 eV   barrier 1.54 ± 0.04 eV  (addition)
  O=C(O/C=C/CSCO)C1OS1   ΔE = -1.18 ± 0.04 eV   barrier 1.57 ± 0.04 eV  (addition)
  C=C(CSCO)OC(=O)C1OS1   ΔE = -1.26 ± 0.04 eV   barrier 2.60 ± 0.04 eV  (addition)


CC1=C(C#CN=S)CC1
  CC12CCC1=C=C=NS2   ΔE = +0.40 ± 0.09 eV   barrier 1.37 ± 0.09 eV  (ring closure (ring of 6))
  C=C(C)C(=C)C#CN=S   ΔE = -0.17 ± 0.09 eV   barrier 1.58 ± 0.09 eV  (ring opening)
  CC1=C(C(=S)C#N)CC1   ΔE = -2.52 ± 0.09 eV   barrier 2.12 ± 0.09 eV  ([1,3] shift of a group)
  CC1=CCC1=C=CN=S   ΔE = +0.02 ± 0.09 eV   barrier 3.28 ± 0.09 eV  ([1,5] hydrogen shift)


C=C=CN(C)S.CC(=N)C(=N)N
  C=CC(NC(=C)C(=N)N)N(C)S   ΔE = -1.00 ± 0.04 eV   barrier 1.52 ± 0.04 eV  (addition)


CC1(C)NCC(=O)CS1
  CC(C)=NCC(=O)CS   ΔE = +0.47 ± 0.03 eV   barrier 1.65 ± 0.03 eV
  CC1(C)NC=C(O)CS1   ΔE = +0.31 ± 0.03 eV   barrier 2.95 ± 0.03 eV  ([1,3] hydrogen shift)
  CC1(C)NCC2(O)[CH-][S+]21   ΔE = +2.45 ± 0.03 eV   barrier 3.11 ± 0.03 eV
  C=C(C)SCC(=O)CN   ΔE = +0.74 ± 0.03 eV   barrier 3.22 ± 0.03 eV
  C[C@@]12C[C@@](O)(CN1)CS2   ΔE = -0.09 ± 0.03 eV   barrier 3.44 ± 0.03 eV
  C=NC(C)(C)SCC=O   ΔE = +0.96 ± 0.03 eV   barrier 3.89 ± 0.09 eV
  C.CC1=NCC(=O)CS1   ΔE = +0.45 ± 0.03 eV   barrier 4.31 ± 0.09 eV  (loss of methane)


C=C1C=CN=N1.CSN=C=C=O
  CS/N=C1/Cc2ccnn2C1=O   ΔE = -4.14 ± 0.04 eV   barrier 0.25 ± 0.04 eV  (cycloaddition)
  CS/N=C1/C(=O)CC12C=CN=N2   ΔE = -1.99 ± 0.04 eV   barrier 0.29 ± 0.04 eV  ([2+2] cycloaddition)


CN1OC12NC(=N)N2C
  CN([O-])C1=[N+](C)C(=N)N1   ΔE = +0.15 ± 0.03 eV   barrier 1.48 ± 0.03 eV  (ring opening)
  Cn1[nH]c(=N)n(C)c1=O   ΔE = -2.98 ± 0.03 eV   barrier 1.69 ± 0.10 eV
  C=NC1(O)NC(=N)N1C   ΔE = -1.89 ± 0.03 eV   barrier 2.04 ± 0.03 eV


O=NC(=O)C(O)F
  O=C=NO.O=CF   ΔE = -0.53 ± 0.09 eV   barrier 1.44 ± 0.09 eV
  F.O=CC(=O)N=O   ΔE = +0.62 ± 0.09 eV   barrier 2.29 ± 0.09 eV  (loss of hydrogen fluoride)


CC[C@@H](Cl)[C@H](C)OC
  CC/C=C(/C)OC.Cl   ΔE = +0.77 ± 0.02 eV   barrier 2.39 ± 0.02 eV  (loss of hydrogen chloride)
  CC[C@H](C)[C@@H](Cl)OC   ΔE = -0.12 ± 0.02 eV   barrier 2.84 ± 0.02 eV
  C=CC(Cl)CC.CO   ΔE = +0.83 ± 0.02 eV   barrier 3.03 ± 0.02 eV  (loss of methanol)
  CCC[C@@H](Cl)[C@H](C)O   ΔE = -0.45 ± 0.02 eV   barrier 4.66 ± 0.02 eV